Easiest computed reactions found for C/N=C\F, by partner (electronic energies, gas phase; reactants and products apart)

barrier and reaction energy in kcal/mol
formic acid → CNC(F)OC=O   10.9 ± 0.5   -13.0 ± 0.5
phenol → CN[C@H](F)[C@H]1C=CC=CC1=O   24.2 ± 0.8   0.5 ± 0.8
imidazole → CN[C@H](F)[C@H]1C=NC=N1   30.5 ± 0.7   -2.3 ± 0.6
nitrone → C/N=C(\F)CN(C)O   31.6 ± 0.6   -25.1 ± 0.6
isoprene → C=N[C@H](F)[C@H](C)C(=C)C   34.1 ± 0.6   -18.5 ± 0.6
methyl vinyl ether → C=N[C@H](F)[C@@H](C)OC   40.1 ± 0.6   -18.5 ± 0.6
formonitrile oxide → O/N=C\F.[C-]#[N+]C   42.3 ± 0.6   -6.3 ± 0.5
silane → C=NC.F[SiH3]   42.8 ± 0.3   -40.1 ± 0.3